Ring closure (ring of 4): 12 computed examples (gas phase, electronic energies; machine-learned potential)

barrier, reaction energy in kcal/mol
S=CN=C=NCSS | SSC/N=C1\N=CS1 | 18.6 ± 0.6 | +5.2 ± 0.6
S=C=NC(=S)/C=C1\NS1 | S=C=NC1=CC2(NS2)S1 | 32.6 ± 0.6 | +4.3 ± 0.6
C/C=N/C=N/O | CC1N=CN1O | 33.5 ± 0.4 | +17.7 ± 0.4
C=C(C)/C=[NH+]/CN | C=C(C)C1NC[NH2+]1 | 33.7 ± 0.5 | +26.2 ± 0.5
C=NC(=C=O)SBr | O=C1CN=C1SBr | 33.9 ± 0.5 | +2.5 ± 0.5
C=CC(=C=O)[SiH](C)C | C[SiH](C)C1=CCC1=O | 35.0 ± 0.6 | +8.1 ± 0.6
CC/C(=C/Br)C(C)=S | CCC1=C(C)SC1Br | 36.5 ± 2.1 | -2.5 ± 0.6
C/C(Br)=C/C=C=O | CC1(Br)C=CC1=O | 38.8 ± 0.5 | +4.1 ± 0.5
C=C/N=C/C(=O)OCC | CCOC(=O)C1CC=N1 | 40.2 ± 0.6 | +5.7 ± 0.6
CN1C[C@H](O)[C@@H]1C#CF | C[N+]12CC(O)C1[C-]=C2F | 47.1 ± 0.6 | +35.5 ± 0.7
C=C/C(=C\C)C(C)S | C[C@H](S)C1=CC[C@H]1C | 48.5 ± 0.6 | +6.9 ± 0.6
C=C/N=C(/CN)SN | NCC1(SN)CC=N1 | 50.6 ± 0.6 | +8.6 ± 0.6